Calculated relative energies of isomers, kJ/mol (electronic energies, gas phase; best shapes found; from a machine-learned potential, ±3 kJ/mol)

isomer,energy
CCCOC(=O)C#N,0
CCC1OC(=O)C1=N,35
N#CC(=O)CCCO,37

---

isomer,energy
CC1N=C(ON=O)C(=O)O1,0
C=C/N=C(/ON=O)C(=O)O,78
Cc1[nH+]c(ON=O)c([O-])o1,94
C[n+]1coc([O-])c1ON=O,127